Calculated relative energies of isomers, kJ/mol (gas phase, no zero-point energy; best shapes found; machine-learned potential, ±2 kJ/mol)

BC1=CC1=C=CC=O < BC1C=C1C#CC=O < [BH2-]=Cc1c#cc[o+]c1
0, 19, 87

CSNCC=O < CS(=O)C1CN1 < C[S+](O)[CH-]C=N < [CH2-][S+](O)C1CN1 < C/[S+]=C\CN[O-] < C[S+](O)[C-]1CN1
0, 86, 113, 214, 238, 259

CCSB1CC=CCO1 < C=CC1COB1SCC < C=C/C=C/OBSCC < C=CC1C=[O+][BH-]1SCC
0, 97, 99, 271

C=C[C@H]1[C@H](OC)CO[C@H]1O < C=C/C(=C/O)C(CO)OC < CO[C@H](CO)C1=CC[C@@H]1O
0, 25, 85

C/C(Cl)=N\C(=O)F < O=C(F)/N=C\CCl < FC1=NCC(Cl)O1 < FC1=NC(Cl)CO1 < FC1(Cl)N=CCO1
0, 33, 46, 47, 61

C=C1OCC(F)SC1=O < C=C(OCC=S)C(=O)F ≈ O=C[C@]12CS[C@H](F)[C@H]1O2 < O=C=C1CSC(F)CO1 < C=C(C=O)OCC(F)=S < O=C=C=CSC(F)CO
0, 38, 38, 77, 90, 128